[1,3] hydrogen shift, calculated barrier and reaction energy (gas phase, no zero-point energy; closed-shell steps only; from a machine-learned potential)

barrier, reaction energy in kcal/mol
C=C(CC)/C(C)=C\N → C=C(CC)C(=C)CN: 75.2 ± 0.6, 5.0 ± 0.6
N=C1C=NC=[N+]1[BH-](CO)CBr → N=C1C=NCN1B(CO)CBr: 27.8 ± 0.8, -32.7 ± 0.8
OC1OCCOC1=S → OC1=C(S)OCCO1: 66.4 ± 0.6, 5.6 ± 0.6
CC1=CCC(/N=C/O)C1 → CC1=CCC(NC=O)C1: 35.8 ± 0.6, -11.0 ± 0.6
[O-]C(F)CCl → OC(F)[CH-]Cl: 44.5 ± 0.3, 29.6 ± 0.4
C=C(C)NC(=C)COC → C=C(C)/N=C(/C)COC: 65.4 ± 0.6, -1.4 ± 0.6
O=CCC#CO → OC#C/C=C/O: 65.1 ± 0.2, 4.5 ± 0.2
CC(CCN)/C(O)=C/S → CC(CCN)C(=O)CS: 62.8 ± 0.6, -7.9 ± 0.6
O=C1CCC([SiH3])C1 → OC1=CC([SiH3])CC1: 75.5 ± 0.5, 11.0 ± 0.5
C/C=C\C=N/CCN=O → C/C=C\C=[N+]=CCN[O-]: 43.1 ± 0.6, 23.7 ± 2.1
C/C=C(/N)C(C)(C)F → CCC(=N)C(C)(C)F: 63.0 ± 0.6, -7.0 ± 0.6
C/C=N/CC(C)(O)C#N → C=CNCC(C)(O)C#N: 72.8 ± 0.6, 6.5 ± 0.6
CC(=O)B1CO1 → C=C(O)B1CO1: 64.3 ± 0.4, 2.9 ± 0.4